Loss of water: 6 computed examples (electronic energies, gas phase; products apart; closed-shell steps only; ±0.6 kcal/mol)

barrier, reaction energy in kcal/mol
C=C(CC)CC(O)S>>C=C(/C=C/S)CC.O  70.1  9.9
CCC(O)SO>>C/C=C/SO.O  72.0  13.5
OC/C(=N\O)C(F)F>>C=C(N=O)C(F)F.O  44.9  27.2
O=C=C(/C=N/O)C(O)O>>N#CC(=C=O)C(O)O.O  62.3  -27.8
C=C(CC)CC(O)S>>C=C(CC)CC=S.O  39.4  12.9
CCCC(S)(CC)C(=O)O>>CCCC1(CC)SC1=O.O  49.2  29.8